Computed reactions and their energies (gas phase, electronic energies; products apart, ions in contact; closed-shell steps only; from a machine-learned potential, ±0.6 kcal/mol)

reactant: C[C@H:1]1OCOC[C@H:2]1[Br:3]
product: C[C:1]1([Br:3])OCOC[CH2:2]1
bonds: broken C1-H4, C2-Br3; formed C1-Br3, C2-H4
reaction energy: -6.0 kcal/mol

reactant: C[C@H]1OCO[CH2:1][C@H:2]1[Br:3]
product: CC1OCO[CH:1]=[CH:2]1.[BrH:3]
bonds: broken C1-H4, C2-Br3; formed Br3-H4
reaction energy: 16.7 kcal/mol

reactant: C[C@H:1]1[O:2]COC[C@H:3]1Br
product: C/[CH:1]=[C:3](/Br)COC[OH:2]
bonds: broken C1-O2, C3-H4; formed O2-H4
reaction energy: 14.3 kcal/mol

reactant: Br[C@@H:3]1COCO[C@@H:2]1[CH3:1]
product: Br[CH2:3]COCO[CH:2]=[CH2:1]
bonds: broken C1-H4, C2-C3; formed C3-H4
reaction energy: 22.0 kcal/mol

reactant: CCC(C)([NH2:1])[C:2](CBr)=[S:3]
product: CC[C@]1(C)[NH:1][C@:2]1(CBr)[SH:3]
bonds: broken N1-H4; formed N1-C2, S3-H4
reaction energy: 10.7 kcal/mol

reactant: CCC([CH3:1])([NH2:2])[C:3](=[S:4])[CH2:5][Br:6]
product: CC[C@@]1([NH3+:2])[CH2:1][C@@:3]12[S:4][CH2:5]2.[Br-:6]
bonds: broken C1-H7, C5-Br6; formed C1-C3, N2-H7, S4-C5
reaction energy: 20.6 kcal/mol

reactant: C[CH2:1][C:2](C)(C(=S)CBr)[NH2:3]
product: C/[CH:1]=[C:2](/C)C(=S)CBr.[NH3:3]
bonds: broken C1-H4, C2-N3; formed N3-H4
reaction energy: 14.6 kcal/mol

reactant: C[CH2:1][C:2](C)(C(=S)CBr)[NH2:3]
product: C[C:2](C(=S)CBr)=[NH:3].C[CH3:1]
bonds: broken C1-C2, N3-H4; formed C1-H4
reaction energy: 15.5 kcal/mol

reactant: CO/[C:4](C)=C(/C)[O:3][CH2:2][CH3:1]
product: CO[CH:4](C)C(C)=[O:3].[CH2:1]=[CH2:2]
bonds: broken C1-H5, C2-O3; formed C4-H5
reaction energy: 3.9 kcal/mol

reactant: CO/C(C)=C(/C)[O:3][CH2:2][CH3:1]
product: CO/C(C)=C(/C)[OH:3].[CH2:1]=[CH2:2]
bonds: broken C1-H4, C2-O3; formed O3-H4
reaction energy: 12.1 kcal/mol

reactant: C[C:2](C)(C=[CH2:1])[CH:3](S)[CH3:4]
product: C[C:2](C)=C[CH3:1].S[CH:3]=[CH2:4]
bonds: broken C2-C3, C4-H5; formed C1-H5
reaction energy: 21.9 kcal/mol

reactant: C=CC(C)(C)[CH:1]([CH3:2])[SH:3]
product: C=CC(C)(C)[CH:1]=[CH2:2].[SH2:3]
bonds: broken C1-S3, C2-H4; formed S3-H4
reaction energy: 21.8 kcal/mol

reactant: CC(S)C(C)([CH:2]=[CH2:1])[CH3:3]
product: C[C@@H](S)[C@@]1(C)[C@H:2]([CH3:1])[CH2:3]1
bonds: broken C3-H4; formed C1-H4, C2-C3
reaction energy: 3.4 kcal/mol

reactant: C=C[C:1](C)([CH3:2])[CH:3](C)[SH:4]
product: C=C[C:1](C)([CH:3](C)[CH3:2])[SH:4]
bonds: broken C1-C2, C3-S4; formed C1-S4, C2-C3
reaction energy: 0.9 kcal/mol

reactant: C=CC(C)(C)[CH:1]([CH3:2])[SH:3]
product: C=CC(C)(C)[CH:1]=[S:3].[CH4:2]
bonds: broken C1-C2, S3-H4; formed C2-H4
reaction energy: 18.8 kcal/mol

reactant: CC(C)(C(S)[CH3:3])[CH:2]=[CH2:1]
product: CC1(C)C(S)[CH2:3][CH2:1][CH2:2]1
bonds: broken C3-H4; formed C1-C3, C2-H4
reaction energy: -17.3 kcal/mol

reactant: C=CC(=C=[CH:1]C)C(C)=[CH2:2]
product: C=CC(C#[C:1]C)=C(C)[CH3:2]
bonds: broken C1-H3; formed C2-H3
reaction energy: -5.1 kcal/mol

reactant: C=C(C)C([CH:2]=[CH2:1])=[C:3]=C[CH3:4]
product: C=C(C)C1=[C:3](C=[CH2:4])[CH:2]1[CH3:1]
bonds: broken C4-H5; formed C1-H5, C2-C3
reaction energy: 11.9 kcal/mol

reactant: C=CC(C(=C)C)=[C:1]=C[CH3:2]
product: C=C/C(C(=C)C)=[CH:1]\C=[CH2:2]
bonds: broken C2-H3; formed C1-H3
reaction energy: -13.1 kcal/mol

reactant: C1=N[C@:2]2([NH2:1])COC[C@@H]2[CH2:3]1
product: C1=[CH:3]C2COC[C:2]2=N1.[NH3:1]
bonds: broken N1-C2, C3-H4; formed N1-H4
reaction energy: 26.5 kcal/mol

reactant: C1=[N:3][C@:2]2([NH2:1])COC[C@@H]2C1
product: C(CC1COC[C:2]1=[NH:1])=[NH:3]
bonds: broken N1-H4, C2-N3; formed N3-H4
reaction energy: 14.9 kcal/mol

reactant: N[C@:1]12N=C[CH2:3][C@H]1CO[CH2:2]2
product: N[C:1]1=NC=[CH:3]C1CO[CH3:2]
bonds: broken C1-C2, C3-H4; formed C2-H4
reaction energy: 11.5 kcal/mol

reactant: C1=N[C@:2]2([NH2:1])COC[C@@H:3]2C1
product: C1=N[C:2]2=[C:3](C1)COC2.[NH3:1]
bonds: broken N1-C2, C3-H4; formed N1-H4
reaction energy: 27.0 kcal/mol

reactant: C1=N[C@:2]2([NH2:1])COC[C@@H:3]2C1
product: C1=N\[C:2](=[NH:1])COC[CH2:3]C/1
bonds: broken N1-H4, C2-C3; formed C3-H4
reaction energy: 14.1 kcal/mol

reactant: C1=N[C@:2]2([NH2:1])[C@H](C1)CO[CH2:3]2
product: C1=N[C:2](=[NH:1])C(CO[CH3:3])C1
bonds: broken N1-H4, C2-C3; formed C3-H4
reaction energy: 11.0 kcal/mol